Computed reactions, easiest found (gas phase, electronic energies; relative to the pair in contact; products in contact; ±3 kJ/mol)

CO.[O-]OCOC(F)(F)F

| product | barrier (kJ/mol) | reaction energy (kJ/mol) | kind |
|---|---|---|---|
| COCOO.[O-]C(F)(F)F | 66 | -106 |  |
| COC(F)(F)OCOO.[F-] | 254 | -78 |  |

C=[N+]([O-])[O-].CP(C)CN=C=S

| product | barrier (kJ/mol) | reaction energy (kJ/mol) | kind |
|---|---|---|---|
| CP(C)C/N=C(/[S-])C[N+](=O)[O-] | 76 | -40 | addition |

C=[N+]([O-])[O-].CC(C)CCCl

| product | barrier (kJ/mol) | reaction energy (kJ/mol) | kind |
|---|---|---|---|
| C=[N+]([O-])OCCC(C)C.[Cl-] | 95 | -39 | substitution at carbon |
| C=C.C=CC.C=[N+]([O-])O.[Cl-] | 318 | 96 |  |